[R]C1CO1 with borohydride: computed barriers for 19 substituents R (electronic energies, gas phase; relative to the pair in contact; products in contact; lowest routes found; from a machine-learned potential)

R = propargyl: C#CCC1CO1.[BH4-] → B.C#CCC(C)[O-]

barrier, reaction energy (kJ/mol)
R = propargyl, 79 ± 2, 12 ± 2
R = cyano, 72 ± 2, -24 ± 2
R = methoxycarbonyl, 77 ± 2, -3 ± 2
R = methoxy, 73 ± 2, -27 ± 2
R = cyclobutyl, 82 ± 2, 15 ± 2
R = methoxymethyl, 80 ± 2, 20 ± 2
R = 4-aminophenyl, 83 ± 3, 11 ± 3
R = methylthio, 69 ± 2, -26 ± 2
R = isopropyl, 82 ± 2, 24 ± 2
R = H, 79 ± 1, 18 ± 1
R = chloromethyl, 72 ± 2, -19 ± 2
R = 2-thienyl, 80 ± 3, 0 ± 3
R = dimethylamino, 73 ± 2, 1 ± 2
R = silyl, 88 ± 1, 9 ± 2
R = 4-fluorophenyl, 80 ± 3, 6 ± 3
R = tert-butyl, 81 ± 2, 20 ± 2
R = trifluoromethyl, 68 ± 2, -25 ± 2
R = vinyl, 78 ± 2, 8 ± 2
R = ethynyl, 79 ± 2, 1 ± 2